[1,2] shift of a group: 6 computed examples (gas phase, no zero-point energy; closed-shell steps only)

(barrier, reaction energy; kJ/mol)
O=C(OCC(F)F)OC[N+](=O)[O-] | O=NOCOC(=O)OCC(F)F | 262 ± 4 | -11 ± 4
O=C(OCCCO)OC[N+](=O)[O-] | O=NOCOC(=O)OCCCO | 263 ± 4 | -8 ± 4
CC/N=N/OON=O | CC/N=N/O[N+](=O)[O-] | 42 ± 9 | -103 ± 2
COCOC(=O)OC[N+](=O)[O-] | COCOC(=O)OCON=O | 257 ± 3 | -8 ± 3
CC(C)(F)C#CN=O | CC(C)=C(F)C#[N+][O-] | 256 ± 9 | -128 ± 2
COC(=O)OC[N+](=O)[O-] | COC(=O)OCON=O | 255 ± 3 | -9 ± 3